[4+2] cycloaddition, calculated barrier and reaction energy (gas phase, electronic energies; relative to separate molecules; machine-learned potential, ±4 kJ/mol)

barrier, reaction energy in kJ/mol
C#CN=C=C=O.C=CONC → CNOC1CC=C=NC1=C=O: 44, -215
O=C=C1C=CC1.OC1(S)C=C1Br → O=C1C2=C[C@@H](C2)[C@@H]2[C@](O)(S)[C@]12Br: 63, -103
O=C=C1C=CC1.OC1(S)C=C1Br → O=C1C2=C[C@@H](C2)[C@@]2(Br)[C@@H]1[C@@]2(O)S: 67, -108
O=C=C1C=CC1.OC1(S)C=C1Br → O=C1C2=C[C@@H](C2)[C@@H]2[C@@]1(Br)[C@]2(O)S: 75, -67
O=C=C1C=CC1.OC1(S)C=C1Br → O=C1C2=C[C@@H](C2)[C@]2(Br)[C@H]1[C@]2(O)S: 78, -73
C=C(C)/C=C\Cl.N#CC1(F)NO1 → CC1=C[C@@H](Cl)N=C([C@]2(F)NO2)C1: 106, -165
C#C/C=C/F.C/C(Cl)=C/OS → C[C@@]1(Cl)C=C=C[C@@H](F)[C@@H]1OS: 135, -70
C#C/C=C/F.C/C(Cl)=C/OS → C[C@]1(Cl)[C@@H](OS)C=C=C[C@@H]1F: 135, -73
C#C/C=C/F.C/C(Cl)=C/OS → C[C@@]1(Cl)[C@H](F)C=C=C[C@@H]1OS: 137, -64
C=C(F)C(=N)O.N/C(F)=C/C=S → C=C(F)[C@@]1(O)NSC=C[C@]1(N)F: 154, -37
C=C(N)C#CN.NSOC(=O)O → NSOC1(O)OCC(N)=C=C1N: 178, 26
C#C/C(C)=C\F.CC(N)=O → CC1=C=C[C@@](C)(N)O[C@H]1F: 186, 49